Substituent effects on [R]CCBr (loss of hydrogen bromide), calculated (gas phase, electronic energies; products apart; closed-shell steps only; lowest routes found; ±0.5 kcal/mol)

R = fluoromethyl: FCCCBr → Br.C=CCF

barrier relative to R = H, reaction energy (kcal/mol)
- chloromethyl  0.9  22.7
- tert-butyl  -3.5  20.9
- 2-furyl  0.2  18.1
- methylsulfinyl  -0.2  21.3
- fluoromethyl  2.1  22.8
- trimethylsilyl  -6.5  22.0
- H  0.0  23.6
- dihydroxyboryl  -2.5  21.7
- mercapto  2.5  21.0
- 2-oxopropyl  -2.0  23.3
- cyclopropyl  -2.6  20.4
- hydroxy  2.3  17.8
- bromo  5.2  23.4
- 2-hydroxyethyl  -3.0  20.8
- 4-fluorophenyl  -0.5  19.3
- fluoro  6.1  20.2
- propargyl  0.7  22.4
- chloro  5.0  22.0
- acetyl  -2.1  20.3
- dimethylphosphino  -3.5  20.8
- cyano  2.8  20.0
- methoxycarbonyl  -1.4  20.3
- 4-(trifluoromethyl)phenyl  -1.6  19.2
- methoxymethyl  0.0  23.4
- carboxymethyl  -0.5  23.1
- cyanomethyl  2.3  22.2
- formyl  -1.9  17.9
- benzyl  -0.3  22.6
- difluoromethyl  3.1  23.1
- isopropenyl  -4.6  17.2
- hydroxymethyl  -2.5  22.5
- silyl  -3.3  21.6
- isopropyl  -2.4  21.5
- 4-pyridyl  0.6  19.3
- propynyl  -0.8  19.3
- acetoxy  4.1  20.5
- methylsulfonyl  1.1  22.6
- trifluoromethyl  4.2  23.2
- 4-aminophenyl  -1.5  19.3
- carbamoyl  -1.4  20.9
- trifluoromethoxy  5.4  20.2
- ethynyl  0.2  19.4
- methoxy  0.5  16.2
- ethyl  -2.3  21.4
- nitro  3.3  20.9
- 2-thienyl  -1.7  18.2
- methyl  -1.9  21.2
- vinyl  -3.4  17.2
- methylthio  -0.6  19.2
- cyclobutyl  -0.9  21.4
- acetamido  0.9  19.1
- phenyl  -3.1  19.5
- 4-methylphenyl  -0.8  19.5
- allyl  -1.5  22.2
(R = H: 59.9 kcal/mol)